Loss of hydrogen sulfide: 10 computed examples (electronic energies, gas phase; products apart; closed-shell steps only; machine-learned potential, ±0.6 kcal/mol)

(barrier, reaction energy; kcal/mol)
B[C@@H]([C@@H](C)S)[C@@H](C)NN → B/C(=C/C)C(C)NN.S: 57, 14
CNC[C@@H](C)[C@@H](C)S → C=CC(C)CNC.S: 70, 23
OC1=C=CCNC1(F)S → OC1=C=CCN=C1F.S: 49, 13
C[C@@]1(S)C=CN[C@H]1CCCl → CC1=CC=NC1CCCl.S: 42, 7
OB(O)/C=C/S → C#CB(O)O.S: 84, 28
O[C@@H]1C[C@@H]1CS → C=CCC=O.S: 43, 5
NC1(S)CCCOC1 → N=C1CCCOC1.S: 42, 18
CN/C(=C(/O)S)C(C)(O)CCl → CNC(=C=O)C(C)(O)CCl.S: 51, 19
NC(N)(S)CCCCl → N=C(N)CCCCl.S: 27, 6
C=C[C@@H](C(=O)CO)[C@@](C)(O)S → C=CC(C(C)=O)C(=O)CO.S: 45, 10